Computed barriers and reaction energies (gas phase, electronic energies; relative to separate molecules; products apart, ions in contact; closed-shell steps only; from a machine-learned potential)

CCC[C:1](ON)([CH3:2])[F:3] → CCC[C:1](ON)=[CH2:2].[FH:3] (loss of hydrogen fluoride): broken C1-F3, C2-H4; formed F3-H4; barrier 48.9 ± 0.6 kcal/mol; energy change 21.8 ± 0.6 kcal/mol

CC[CH2:1][C:2](C)(F)[O:3][NH2:4] → CC[CH2:1][NH2:4].C[C:2](F)=[O:3] (fragmentation): broken C1-C2, O3-N4; formed C1-N4; barrier 67.8 ± 2.1 kcal/mol; energy change -29.7 ± 0.6 kcal/mol

CCC[C:1](F)([CH3:2])[O:3]N → CCC[C:1](F)=[CH2:2].N[OH:3] (fragmentation): broken C1-O3, C2-H4; formed O3-H4; barrier 73.1 ± 0.6 kcal/mol; energy change 27.0 ± 0.6 kcal/mol

CC[CH2:1][C:2](C)(F)[O:3]N → CC/[CH:1]=[C:2](\C)F.N[OH:3] (fragmentation): broken C1-H4, C2-O3; formed O3-H4; barrier 79.2 ± 0.6 kcal/mol; energy change 26.4 ± 0.6 kcal/mol


Cn1osn(S)cc1[NH2:1].n1nc(=[CH2:2])c(=[CH2:3])o1 → Cn1osn(S)cc1[NH:1][CH2:2]c1nnoc1[CH3:3] (addition): broken N1-H4; formed N1-C2, H4-C3; barrier 24.8 ± 1.1 kcal/mol; energy change -33.9 ± 1.1 kcal/mol


CS[C@@:1]12C[C@@H:2]1C=C2O → CS[C:1]1=C(O)C=[CH:2]C1 (ring opening): broken C1-C2; barrier 24.9 ± 2.1 kcal/mol; energy change -46.4 ± 0.6 kcal/mol

CS[C@@]12C[C@@H]1[CH:1]=C2[OH:2] → CS[C@@]12C[C@@H]1[CH2:1]C2=[O:2] ([1,3] hydrogen shift): broken O2-H3; formed C1-H3; barrier 56.6 ± 0.6 kcal/mol; energy change -25.9 ± 0.6 kcal/mol

CS[C@@:1]12C[C@@H]1C=[C:2]2[OH:3] → CS[C@H:1]1C[C@@H]1C=[C:2]=[O:3] (rearrangement): broken C1-C2, O3-H4; formed C1-H4; barrier 67.8 ± 0.6 kcal/mol; energy change -21.4 ± 0.6 kcal/mol


CO[C:2]#CN(C[CH3:1])C(C)(C)C → CO[CH:2]1[C]N(C(C)(C)C)C[CH2:1]1 (rearrangement): broken C1-H3; formed C1-C2, C2-H3; barrier 44.8 ± 0.8 kcal/mol; energy change -17.4 ± 0.8 kcal/mol

CCN(C#[C:1][O:2][CH3:3])C(C)(C)C → CC[N+](=C=[C:1]([O-:2])[CH3:3])C(C)(C)C ([1,2] shift of a group): broken O2-C3; formed C1-C3; barrier 60.8 ± 0.8 kcal/mol; energy change -26.9 ± 0.8 kcal/mol

COC#C[N:3](C(C)(C)C)[CH2:2][CH3:1] → COC#C[NH:3]C(C)(C)C.[CH2:1]=[CH2:2] (loss of ethylene): broken C1-H4, C2-N3; formed N3-H4; barrier 74.9 ± 0.8 kcal/mol; energy change 19.4 ± 0.8 kcal/mol


C=C(C)O[C:1](CC)([CH3:2])[O:3]C → C=C(C)O[C:1](CC)=[CH2:2].C[OH:3] (loss of methanol): broken C1-O3, C2-H4; formed O3-H4; barrier 71.8 ± 0.4 kcal/mol; energy change 22.6 ± 0.4 kcal/mol

CC[C:3](C)([O:2]C(C)=[CH2:1])[O:4][CH3:5] → CC([CH2:1][CH3:5])=[O:2].CC[C:3](C)=[O:4] (fragmentation): broken O2-C3, O4-C5; formed C1-C5; barrier 76.7 ± 0.4 kcal/mol; energy change -16.5 ± 0.4 kcal/mol

C=C(C)O[C:1](C)(CC)[O:2][CH3:3] → C=C(C)O[CH:1](C)CC.[O:2]=[CH2:3] (loss of formaldehyde): broken C1-O2, C3-H4; formed C1-H4; barrier 90.9 ± 0.4 kcal/mol; energy change 14.8 ± 0.4 kcal/mol


CSC1=C(C)[C@@H:1]2[O:2][C@@H:3]2[O:4]1 → CSC(/C(C)=[CH:1]\[CH:3]=[O:2])=[O:4] (rearrangement): broken C1-O2, C3-O4; barrier 11.9 ± 0.7 kcal/mol; energy change -27.2 ± 0.6 kcal/mol

CSC1=C(C)[C@@H:1]2[O:2][C@@H:3]2O1 → CSC1=C(C)[C:1](=[O:2])[CH2:3]O1 (rearrangement): broken C1-H4, O2-C3; formed C3-H4; barrier 46.6 ± 0.6 kcal/mol; energy change -31.1 ± 0.6 kcal/mol


O=S([CH2:1]c1ccccc1)[O-:2] → [O-]/S(=[CH:1]\c1ccccc1)[OH:2] ([1,3] hydrogen shift): broken C1-H3; formed O2-H3; barrier 41.6 ± 0.7 kcal/mol; energy change 26.9 ± 0.7 kcal/mol

O=S([CH2:1]c1ccccc1)[O-:2] → [O-]/S(=[CH:1]/c1ccccc1)[OH:2] ([1,3] hydrogen shift): broken C1-H3; formed O2-H3; barrier 41.6 ± 0.7 kcal/mol; energy change 26.5 ± 0.7 kcal/mol

O=[S:2]([CH2:1][c:4]1ccccc1)[O-:3] → O=[S:2]=[CH2:1].c1cc[c:4]([O-:3])cc1 (fragmentation): broken C1-C4, S2-O3; formed O3-C4; barrier 66.1 ± 0.7 kcal/mol; energy change 33.0 ± 0.7 kcal/mol

O=S(Cc1ccc[cH:2]c1)[O-:1] → O=S(Cc1ccc[c-:2]c1)[OH:1] (hydrogen shift): broken C2-H3; formed O1-H3; barrier 82.6 ± 0.7 kcal/mol; energy change 59.5 ± 0.7 kcal/mol


N#Cc1ccc(C([CH2:1][O:3][CH3:4])=[S:2])cc1 → N#Cc1ccc(C(=[CH2:1])[SH:2])cc1.[O:3]=[CH2:4] (loss of formaldehyde): broken C1-O3, C4-H5; formed S2-H5; barrier 43.8 ± 0.9 kcal/mol; energy change 11.1 ± 0.9 kcal/mol

CO[CH2:1]C(c1ccc(C#N)c[cH:3]1)=[S:2] → CO[CH:1]1/C(=C2/C=CC(C#N)=C[CH2:3]2)[S:2]1 (rearrangement): broken C1-H4; formed C1-S2, C3-H4; barrier 81.4 ± 2.2 kcal/mol; energy change 33.4 ± 0.9 kcal/mol